Computed reactions and their energies (electronic energies, gas phase; machine-learned potential, ±0.8 kcal/mol)

{"reactant": "CC[C@H]1N(C)OC[C@]12SN2C", "reactions_kcal_mol": [{"product": "CCC1/C(=[N+](/C)[S-])CON1C", "reaction_energy": -5.1, "type": "ring opening"}, {"product": "C=N[C@H](CC)[C@]1(CO)SN1C", "reaction_energy": -22.7}, {"product": "CC[C@@H](NC)[C@]1(C=O)SN1C", "reaction_energy": -29.0}]}